Isomers, calculated energies in kcal/mol (gas phase, electronic energies; best shapes found; ±0.5 kcal/mol)

| isomer | energy |
|---|---|
| C=C(C)C(=C)CCC | 0 |
| CCCC1=C(C)CC1 | 7 |
| C=C=C(CC)CCC | 14 |

| isomer | energy |
|---|---|
| C=C1SCC1CC | 0 |
| CCC1CC(=S)C1 | 3 |
| CCC1[CH-][S+]=C1C | 43 |
| C=C1[SH+]C[C-]1CC | 72 |

| isomer | energy |
|---|---|
| OC(=S)C1(Br)CS1 | 0 |
| C=C(Br)SC(O)=S | 1 |
| OC1(C(=S)Br)CS1 | 8 |
| O[C@@]12SC[C@]1(Br)S2 | 15 |

| isomer | energy |
|---|---|
| C=C(C)/C(C#N)=C\C | 0 |
| CC1=C(C#N)C1(C)C | 28 |
| C=C(C)C(C)=C=C=N | 34 |
| C=C1C(=C=N)C1(C)C | 50 |